Easiest reactions found, calculated (gas phase, electronic energies; products apart; ±0.03 eV)

From C=NC1(NC)COCO1
* C=N/C(COCO)=N\C, barrier 1.65 eV, ΔE 0.28 eV
* C/N=C1/COCO1.C=N, barrier 1.72 eV, ΔE 0.57 eV
* C=N/C(CO)=N\C.C=O, barrier 1.74 eV, ΔE 0.88 eV
* C=O.CNC1=NCOC1, barrier 1.79 eV, ΔE 0.18 eV
* C/N=C(\COC=O)NC, barrier 2.19 eV, ΔE -0.93 eV
* C=N/C(=N/C)OCOC, barrier 4.51 eV, ΔE 0.41 eV